[3,3] sigmatropic shift: 12 computed examples (gas phase, no zero-point energy; machine-learned potential)

(reaction energy, barrier; kcal/mol)
C=C1CC1([SiH3])N(C)/C=C/C | C/N=C/C(C)CC1=C([SiH3])C1 | -3 ± 1 | 43 ± 1
C=COCC(F)=C=CC | C=C(F)/C(=C/C)CC=O | -37 ± 1 | 30 ± 1
C=CSC(N)=C=C=O | NC#CC(=O)CC=S | 11 ± 1 | 32 ± 1
C=C(C)OOC(Cl)=C=C=NN | CC(=O)CC(=C=NN)C(=O)Cl | -114 ± 1 | 6 ± 1
C#CC(C=S)(CO)OC=C | C#C/C(=C\SCC=O)CO | -21 ± 1 | 22 ± 1
C/C(=C/N)OC(C)C(=O)Cl | C/C=C(/Cl)OC(N)C(C)=O | 6 ± 1 | 33 ± 2
C=CC(C)CC(=C)F | C=C(F)CC/C=C/C | -1 ± 1 | 35 ± 1
C=C(N=S)OC(=C)OC | C=C=NSCC(=O)OC | -38 ± 2 | 12 ± 2
C#CNOC=O | N=C=COC=O | -45 ± 1 | 30 ± 1
O=C=NCC1=C(O)C1 | C=C1CC1(O)OC#N | 12 ± 1 | 38 ± 1
C=CN1[C@@H](F)C[C@]1(C)C=N | C/C1=C/NC/C=N/C(F)C1 | 3 ± 1 | 35 ± 1
C/C(=N\C(C)OC=O)ON | C/C=N/C(C)(ON)OC=O | 9 ± 1 | 37 ± 1